Lowest calculated barriers found (electronic energies, gas phase; reactants and products apart; closed-shell steps only; from a machine-learned potential)

Start: C[N+](C)=C=N[O-]

| product | reaction energy (kcal/mol) | barrier (kcal/mol) | kind |
|---|---|---|---|
| C=NC.[C-]#[N+]O | 26 ± 1 | 62 ± 1 |  |
| C=[N+](C)/[C-]=N\O | 33 ± 1 | 64 ± 1 | [1,5] hydrogen shift |
| CN=C=NOC | -7 ± 1 | 73 ± 1 | [1,4] shift of a group |
| C[N+]1(C)[C-]=NO1 | 57 ± 1 | 74 ± 2 | ring closure (ring of 4) |

---

Start: C=C(/C=C(\C)NC)C(C)=O

| product | reaction energy (kcal/mol) | barrier (kcal/mol) | kind |
|---|---|---|---|
| C=C(/C=C(\C)C(C)=O)NC | -1 ± 1 | 36 ± 1 | [1,5] hydrogen shift |
| C=C([O-])/C(C)=C/C(C)=[NH+]\C | 37 ± 2 | 62 ± 1 | [1,4] hydrogen shift |
| C=C(/C=C(/C)C(C)=O)NC | 1 ± 1 | 73 ± 1 | [1,5] hydrogen shift |
| CNC1C=C(C(C)=O)CC1 | -10 ± 1 | 78 ± 1 |  |
| C=C(C(C)=O)[C@@H]1C[C@H]1NC | 15 ± 1 | 79 ± 2 |  |
| C=C(NC)[C@@H]1O[C@@H](C)C1=C | 28 ± 1 | 83 ± 2 |  |

---

Start: C[C@@]1(C=N)OCOC[Si@]1(N)O

| product | reaction energy (kcal/mol) | barrier (kcal/mol) | kind |
|---|---|---|---|
| C/C(=C/N)[Si](N)(O)COC=O | -24 ± 1 | 47 ± 1 |  |
| C/C(=C\N)[Si](N)(O)COC=O | -25 ± 1 | 53 ± 1 |  |
| CC(C=N)OCOC[Si](=N)O | 44 ± 1 | 84 ± 1 |  |

---

Start: CO/N=C(\S)Br.N#CC1N=C1F

| product | reaction energy (kcal/mol) | barrier (kcal/mol) | kind |
|---|---|---|---|
| CON(C(=N)C1N=C1F)C(=S)Br | -8 ± 1 | 27 ± 1 | addition |
| CON([C@@H](S)Br)[C@]1(F)N=C1C#N | -9 ± 1 | 36 ± 1 | addition |
| CON(C(=S)Br)N1[C@@H](F)[C@@H]1C#N | -4 ± 1 | 40 ± 1 | addition |

---

Start: Cl[C@@H]1C=N[C@H]1Cl

| product | reaction energy (kcal/mol) | barrier (kcal/mol) | kind |
|---|---|---|---|
| Cl/C=C/N=C/Cl | -8 ± 1 | 27 ± 1 | ring opening |
| Cl[C@H]1C2[C@H](Cl)N21 | 22 ± 1 | 60 ± 1 |  |
| [C-]#[N+]C(Cl)CCl | -3 ± 1 | 71 ± 1 |  |
| Cl.ClC1=CN=C1 | 52 ± 1 | 71 ± 1 | loss of hydrogen chloride |

---

Start: C=CNC(C)C#CC

| product | reaction energy (kcal/mol) | barrier (kcal/mol) | kind |
|---|---|---|---|
| CC=C=C(C)CC=N | -7 ± 1 | 35 ± 1 | [3,3] sigmatropic shift |
| CC#CC(C)/N=C/C | -5 ± 1 | 64 ± 1 | [1,3] hydrogen shift |
| C=C=N.CC=C=CC | 23 ± 1 | 64 ± 1 |  |
| CC1=C(CC=N)C1C | 10 ± 1 | 67 ± 1 |  |
| C#CC.C=C/N=C\C | 23 ± 1 | 76 ± 1 |  |
| CC1=C=C(C)C(C)N1 | 8 ± 1 | 80 ± 2 |  |

---

Start: CC(=S)N1ON1C.N/C=C1/OC1F

| product | reaction energy (kcal/mol) | barrier (kcal/mol) | kind |
|---|---|---|---|
| C=C(S[C@@]1(CN)O[C@@H]1F)N1ON1C | -29 ± 1 | 25 ± 1 | addition |

---

Start: CON(CO)C(C)(C)PN

| product | reaction energy (kcal/mol) | barrier (kcal/mol) | kind |
|---|---|---|---|
| C=O.CONC(C)(C)PN | 18 ± 1 | 41 ± 1 | loss of formaldehyde |
| CC(C)(/N=C\O)PN.CO | -30 ± 1 | 59 ± 1 | loss of methanol |

---

Start: CC(C)(C)C1CCCC=N1

| product | reaction energy (kcal/mol) | barrier (kcal/mol) | kind |
|---|---|---|---|
| C1=NCCCC1.C=C(C)C | 25 ± 1 | 62 ± 1 |  |

---

Start: C=C(C)C(=C)COCO

| product | reaction energy (kcal/mol) | barrier (kcal/mol) | kind |
|---|---|---|---|
| C=C(C)C(=C)C.O=CO | -13 ± 1 | 46 ± 1 | loss of formic acid |
| C=C(C)C(=C)CO.C=O | 18 ± 1 | 48 ± 1 | loss of formaldehyde |
| C=C(C)C1(C)COCO1 | -8 ± 1 | 55 ± 1 |  |
| C=C(C)C1COCOC1 | -7 ± 1 | 72 ± 1 |  |

---

Start: CC/C(C)=C(/[SiH2]Cl)C(C)(N)F

| product | reaction energy (kcal/mol) | barrier (kcal/mol) | kind |
|---|---|---|---|
| CC/C(C)=C(/[SiH2]Cl)C(C)=N.F | 13 ± 1 | 37 ± 1 | loss of hydrogen fluoride |
| C=C(CC)/C([SiH2]Cl)=C(\C)F.N | 20 ± 1 | 71 ± 1 | loss of ammonia |
| CC[C@@H](C)[C@]1([SiH2]Cl)N[C@@]1(C)F | 16 ± 1 | 86 ± 2 |  |
| CC(=N)F.CC/C(C)=C/[SiH2]Cl | 15 ± 1 | 98 ± 1 |  |
| C.CC/C(C)=C(/[SiH2]Cl)C(=N)F | 14 ± 1 | 106 ± 1 | loss of methane |

---

Start: C/C=C(\Cl)NN.CC1(F)CSC1

| product | reaction energy (kcal/mol) | barrier (kcal/mol) | kind |
|---|---|---|---|
| C/C=C(\Cl)NNCC(C)(F)CS | -15 ± 1 | 60 ± 1 |  |
| C[C@@H]([C@H](Cl)NN)[C@H]1SC[C@@]1(C)F | -26 ± 1 | 91 ± 1 | addition |